Loss of nitrogen, calculated (gas phase, electronic energies; reactants and products apart; closed-shell steps only)

barrier, reaction energy in kJ/mol
- N=NC(N)(S)C=S → N#N.N/C(S)=C/S: 296 ± 2, -233 ± 2
- CC#Cc1ooc(=N)c1N=N → CC#CC1=C=C(N)OO1.N#N: 137 ± 3, -75 ± 3
- N=NCC1(O)OC1=C=C=O → CC1(O)OC1=C=C=O.N#N: 216 ± 9, -245 ± 3
- CC1=C=NN=N1 → CC1=C=N1.N#N: 96 ± 2, -256 ± 2
- CN1C=C1N.N=NC(=O)C=O → CN1CC1=N.N#N.O=C=CO: 16 ± 3, -281 ± 3
- C[C@]1(O)O[C@@H](Br)[C@H](N=N)CS1 → C[C@]1(O)O[C@@H](Br)CCS1.N#N: 287 ± 9, -234 ± 3